Calculated reactions, lowest barriers found (gas phase, no zero-point energy; reactants and products apart; closed-shell steps only)

reaction, barrier, reaction energy (kcal/mol)
C=C1CCCOC(=C)C1 >> C=CCC(=C)CC(C)=O  49.9 ± 0.4  -3.5 ± 0.4
C=C1CCCOC(=C)C1 >> C1CO[C@]23CC[C@@]2(C1)C3  77.9 ± 2.1  +16.3 ± 0.4
C=C1CCCOC(=C)C1 >> C#CCC(=C)CCCO  80.2 ± 0.4  +27.3 ± 0.4
C=C1CCCOC(=C)C1 >> C=C1OCCC[C@H]2C[C@@H]12  87.0 ± 0.4  +6.9 ± 0.4
C=C1CCCOC(=C)C1 >> C=C.C=C1CCC(=O)C1  87.7 ± 2.0  +6.6 ± 0.4
BrN=C=C1CNCO1 >> N#CC1(Br)CNCO1  10.7 ± 2.1  -47.9 ± 0.6
BrN=C=C1CNCO1 >> Br.N#CC1=CNCO1  14.1 ± 2.1  -29.8 ± 0.6
OCN(O)C1=CC/C1=C\Cl >> C=O.O/N=C1\CC\C1=C/Cl  41.9 ± 0.7  +4.8 ± 0.7
OCN(O)C1=CC/C1=C\Cl >> C=CC(=C=CCl)N(O)CO  44.7 ± 0.7  +9.3 ± 0.7
OCN(O)C1=CC/C1=C\Cl >> C=O.O/N=C1\[C@H]2C[C@@]12CCl  62.1 ± 0.7  +34.3 ± 0.7
OCN(O)C1=CC/C1=C\Cl >> O.O/C=N/C1=CC/C1=C\Cl  63.6 ± 0.7  -33.0 ± 0.7
OCN(O)C1=CC/C1=C\Cl >> O.O/C=N\C1=CC/C1=C\Cl  64.5 ± 0.7  -32.9 ± 0.7
CC1(C)OC1S.[SiH3]C1CC1 >> CC(C)C(S)O[SiH2]C1CC1  47.3 ± 0.8  -64.2 ± 0.7
CC1(C)OC1S.[SiH3]C1CC1 >> CC(C)(C=O)[C@H]1C[C@@H]1[SiH3].S  58.5 ± 0.7  -22.5 ± 0.7
C=C=C(CCO)C(C)[SiH3] >> C=CC(=C)C(C)[SiH3].C=O  40.8 ± 0.6  +7.1 ± 0.6
C=C=C(CCO)C(C)[SiH3] >> C=C=C(CC)CCO[SiH3]  56.5 ± 0.6  -22.1 ± 0.6
C=C=C(CCO)C(C)[SiH3] >> CC1=C(C(C)[SiH3])CCO1  56.7 ± 0.6  -26.9 ± 0.6
C=C=C(CCO)C(C)[SiH3] >> C=C1OCC[C@H]1[C@H](C)[SiH3]  65.7 ± 0.6  -23.4 ± 0.6
C=C=C(CCO)C(C)[SiH3] >> CC#CCCO.CC=[SiH2]  66.1 ± 0.6  +40.3 ± 0.6
C=C=C(CCO)C(C)[SiH3] >> C=C1OCC[C@H]1[C@@H](C)[SiH3]  66.6 ± 0.7  -22.9 ± 0.6
COC1=C[O+]([BH2-]C(C)C#CCl)O1 >> COC(=O)/C=[O+]/[BH2-]C(C)C#CCl  4.5 ± 2.2  -108.5 ± 0.8
BC(=O)OCC >> BOCC.[C-]#[O+]  8.3 ± 0.4  -22.9 ± 0.4
BC(=O)OCC >> O=C1BCCO1.[H][H]  27.4 ± 0.4  +16.0 ± 0.4
BC(=O)OCC >> BCCOC=O  48.5 ± 0.5  +0.2 ± 0.4
BC(=O)OCC >> BC(=O)O.C=C  55.2 ± 0.4  +22.4 ± 0.4
BC(=O)OCC >> CCOC1BO1  57.7 ± 0.4  -1.1 ± 0.4
CC(C)C([SiH3])NO >> CC(C)C=N.O[SiH3]  30.6 ± 0.5  -49.9 ± 0.5
CC(C)C([SiH3])NO >> CC(C)C(=N)[SiH3].O  55.4 ± 0.5  -26.9 ± 0.5
CC(C)C([SiH3])NO >> CC(C)=C[SiH3].NO  68.3 ± 0.5  +14.4 ± 0.5
C/N=C(\C)C([SiH3])SSC >> CN/C(C)=C(\[SiH3])SSC  49.8 ± 0.6  +0.2 ± 0.6
C/N=C(\C)C([SiH3])SSC >> C=N/C(C)=C\[SiH3].CSS  53.0 ± 2.1  +25.6 ± 0.6
C/N=C(\C)C([SiH3])SSC >> CSN(C)/C(C)=C/S[SiH3]  71.2 ± 2.1  +6.6 ± 0.6
C/N=C(\C)C([SiH3])SSC >> C/N=C(\C)C([SiH3])S.C=S  72.1 ± 0.7  +34.0 ± 0.6
C=C(C)N1NO1.N[C@]1(F)N[C@H]1P >> CC(C)(P[C@@H]1N[C@]1(N)F)N1NO1  46.1 ± 0.8  -28.2 ± 0.8
CC1=C(ON)NC1 >> CC1(N)CNC1=O  20.7 ± 2.1  -72.8 ± 0.5
CC1=C(ON)NC1 >> C=C(C)C(=N)ON  28.3 ± 0.5  -28.8 ± 0.5
CC1=C(ON)NC1 >> CC1CN=C1ON  73.9 ± 0.5  -15.6 ± 0.5
O=C1OCCCC1(F)CCl >> F.O=C1OCCC=C1CCl  58.5 ± 0.7  +7.0 ± 0.7
O=C1OCCCC1(F)CCl >> C=CCC(F)(CCl)C(=O)O  67.9 ± 0.7  +5.4 ± 0.7
O=C1OCCCC1(F)CCl >> F.O=C1OCCC/C1=C/Cl  70.3 ± 0.7  +14.5 ± 0.7
O=C1OCCCC1(F)CCl >> O=CCCC(F)(C=O)CCl  74.3 ± 0.7  +18.0 ± 0.7
O=C1OCCCC1(F)CCl >> O=C(Cl)C1(F)CCCOC1  94.7 ± 0.7  +7.7 ± 0.7